Isomers, calculated energies in kJ/mol (gas phase, no zero-point energy; best shapes found; from a machine-learned potential, ±2 kJ/mol)

isomer,energy
CC1=C(S)C[SiH2]O1,0
CC1O[SiH2]C=C1S,5
CC1O[SiH2]CC1=S,10
C=CC(=S)C[SiH2]O,20
C/C=C1\C[SiH2]OS1,62
C/C=C(/S)C[SiH]=O,89

isomer,energy
C[C@@]1(CO)S[C@H]1S,0
CC(S)(C=S)CO,5
CC1(S)COSC1,25

isomer,energy
N#CCC1C=CC1,0
C=C=N/C=C/C=C,72
C=C=NC1C=CC1,129
C#C/N=C/CC=C,137

isomer,energy
ClC1C=CN=CO1,0
ClC1N=CC=CO1,10
ClC1=NC=CCO1,18
O=C/C=C\N=C/Cl,37

isomer,energy
CCC(C)(C)NC(N)=O,0
CC(C)(N)CCC(N)=O,26
CC(C)(N)CCC(=N)O,75
C[C@@]1(N)CC[C@@H](N)OC1,101

isomer,energy
CC[C@@H]1N[C@H](C)O[C@]1(C)O,0
CC[C@H](N[C@H](C)O)C(C)=O,22
CC/C(NC(C)O)=C(\C)O,61
C=CO[C@](C)(O)[C@@H](N)CC,86